Calculated reactions (gas phase, no zero-point energy; products apart; ±0.03 eV)

CCO[CH:4](Cl)[N:3](C)[CH2:2]N=[CH2:1] → CCO/[C:4](Cl)=[N:3]/C.N([CH3:1])=[CH2:2] (fragmentation): broken C2-N3, C4-H5; formed C1-H5; energy change +0.34 eV; barrier 2.04 eV

CCOC(Cl)[N:3]([CH2:2]N=[CH2:1])[CH3:4] → CCOC(Cl)[N:3]=[CH2:4].N([CH3:1])=[CH2:2] (fragmentation): broken C2-N3, C4-H5; formed C1-H5; energy change +0.91 eV; barrier 2.07 eV

C=NCN(C)C(Cl)[O:1][CH2:2][CH3:3] → C=NCN(C)C(Cl)[OH:1].[CH2:2]=[CH2:3] (loss of ethylene): broken O1-C2, C3-H4; formed O1-H4; energy change +0.83 eV; barrier 3.07 eV

C=NC[N:1]([CH3:2])[CH:3](OCC)[Cl:4] → C=NC/[N:1]=[CH:3]/OCC.[CH3:2][Cl:4] (loss of chloromethane): broken N1-C2, C3-Cl4; formed C2-Cl4; energy change +0.42 eV; barrier 3.19 eV

CN(C[N:2]=[CH2:1])C(Cl)O[CH2:3]C → CN1C[NH:2][CH2:1][C@@H:3](C)O[C@H]1Cl (rearrangement): broken C3-H4; formed C1-C3, N2-H4; energy change -0.76 eV; barrier 3.81 eV

CSC(=[CH2:1])[O:2][CH:3](C)/C=[N:4]/C → CSC([CH2:1][N:4](C)/C=[CH:3]/C)=[O:2] ([3,3] sigmatropic shift): broken O2-C3; formed C1-N4; energy change -0.76 eV; barrier 1.51 eV

CSC(=[CH2:1])[O:2][CH:3](C)/[CH:4]=[N:5]/C → CSC([CH2:1][C@H:4]1[C@H:3](C)[N:5]1C)=[O:2] (rearrangement): broken O2-C3; formed C1-C4, C3-N5; energy change -0.46 eV; barrier 2.40 eV

C/N=C/C(C)[O:3][C:2](SC)=[CH2:1] → C/N=C/C(C)[OH:3].CS[C:2]#[CH:1] (fragmentation): broken C1-H4, C2-O3; formed O3-H4; energy change +1.34 eV; barrier 3.47 eV

C=C(SC)[O:1][CH:2](C)/[CH:3]=N/C → C=C(SC)[OH:1].CN=[C:3]=[CH:2]C (fragmentation): broken O1-C2, C3-H4; formed O1-H4; energy change +1.06 eV; barrier 3.49 eV